[1,3] hydrogen shift: 25 computed examples (gas phase, no zero-point energy; closed-shell steps only)

barrier, reaction energy in kJ/mol
N=CBCCN → N=C/[BH-]=C\C[NH3+]: 176 ± 2, 112 ± 2
C/C=C/C(O)C(C)(C)N → C/C=C/[C-](O)C(C)(C)[NH3+]: 290 ± 3, 266 ± 3
CC(C)=C(N)N(C)CF → CC(C)C(=N)N(C)CF: 237 ± 3, -41 ± 3
CC(=O)/C=C(\[O-])CCCO → CC(=O)C/C([O-])=C/CCO: 309 ± 2, 80 ± 2
CC(=O)/C=C(\[O-])CCCO → C=C([O-])CC(=O)CCCO: 311 ± 2, 90 ± 2
CC1=[N+](C)C(C)(Cl)O[BH2-]O1 → C=C1[OH+][BH2-]OC(C)(Cl)N1C: 316 ± 3, 151 ± 3
O=C(O)CN(C(=O)O)C(F)(F)F → O=C(O)N(C=C(O)O)C(F)(F)F: 304 ± 4, 108 ± 4
C=C1CC(=N)SN=C1N → C=C1CC(=N)SNC1=N: 207 ± 3, 38 ± 3
N=C[C@H](CO)[C@H](O)Br → N/C=C(\CO)C(O)Br: 293 ± 2, 11 ± 2
CC1C=C(O)N=C(P)OC1 → CC1C=C(O)NC(=P)OC1: 191 ± 3, 16 ± 3
CON(C(C)=O)C(=O)O → C=C(O)N(OC)C(=O)O: 297 ± 3, 93 ± 3
CC(=O)CNC(=O)O → C/C(O)=C\NC(=O)O: 282 ± 2, 52 ± 2
CC(C)SCC(C=N)C(=O)F → CC(C)SC/C(=C/N)C(=O)F: 248 ± 3, -51 ± 3
C=C(O)PCC(C)CC → CCC(C)CPC(C)=O: 238 ± 3, -49 ± 3
O=CNC(=O)O → O=C(O)/N=C/O: 199 ± 2, 57 ± 2
CC(=O)CC(=O)CBr → CC(=O)/C=C(/O)CBr: 254 ± 2, 20 ± 2
CC(=O)OC(=[NH2+])CC(C)(C)C → C=C(O)OC(=[NH2+])CC(C)(C)C: 359 ± 3, 97 ± 3
O=C(O)Nc1ccccc1 → OC(O)=Nc1ccccc1: 211 ± 3, 76 ± 3
CC(=S)C1CCC1=O → C/C(S)=C1/CCC1=O: 236 ± 2, -4 ± 2
NN(CCl)C(=O)O → [NH3+]N([CH-]Cl)C(=O)O: 291 ± 2, 281 ± 2
C#CCC(=O)N(S)SN → C#C/C=C(/O)N(S)SN: 263 ± 3, 68 ± 3
C#CC(C)(CCl)/N=C/C → C#CC(C)(CCl)NC=C: 289 ± 3, 27 ± 3
O=C(O)N[N+](=O)[O-] → O=[N+]([O-])N=C(O)O: 194 ± 2, 17 ± 2
CC1=C(N)OCC(C)(C)C1=O → CC1=C([O-])C(C)(C)C[OH+]C1=N: 256 ± 3, 226 ± 3
CC(=O)NC(=O)O → C/C(O)=N\C(=O)O: 183 ± 2, 57 ± 2